Calculated reaction path (electronic energies, gas phase; machine-learned potential, ±0.5 kcal/mol)

C=NC(=O)C(=O)Cl → O=C=NCCl.[C-]#[O+] (loss of carbon monoxide)

9
reactant, positions in Å
Cl -1.46 0.74 -1.78
C -0.10 -0.38 -1.68
O 0.33 -0.96 -2.62
C 0.09 0.77 1.59
N 0.61 0.64 0.44
C 0.41 -0.56 -0.24
O 0.68 -1.65 0.17
H 0.29 1.67 2.16
H -0.56 0.01 2.02

9
transition state, 25.0 kcal/mol above the reactant
Cl -1.31 1.03 -0.88
C 0.04 -0.62 -1.30
O -0.06 -1.11 -2.33
C -0.37 0.89 1.01
N 0.75 0.18 0.89
C 0.97 -0.77 0.05
O 1.73 -1.69 -0.08
H -0.25 1.95 1.20
H -1.22 0.43 1.49

9
product, -14.4 kcal/mol relative to the reactant
Cl -1.16 1.37 -0.30
C -0.38 -1.55 -2.73
O 0.30 -1.91 -3.56
C -0.46 1.12 1.32
N 0.71 0.32 1.31
C 1.11 -0.51 0.53
O 1.61 -1.32 -0.15
H -0.22 2.10 1.72
H -1.23 0.66 1.92

Changing bonds at start, saddle and product (Å; atoms numbered as listed): Cl1-C2 1.77, 2.17, 3.88; C2-C6 1.53, 1.65, 3.73; Cl1-C4 3.71, 2.12, 1.78